Computed reactant, transition state and product (gas phase, electronic energies; from a machine-learned potential, ±0.5 kcal/mol)

CCC(F)C#CN → CCC=C=C(N)F ([1,3] shift of a group)

15
reactant, positions in Å
C 1.29 0.17 -1.54
C 1.03 -1.02 -0.63
C 0.71 -0.59 0.79
F 0.64 -1.74 1.59
C -0.53 0.15 0.89
C -1.57 0.77 0.96
N -2.70 1.51 0.99
H 2.12 0.77 -1.17
H 1.54 -0.16 -2.54
H 0.42 0.81 -1.60
H 1.91 -1.67 -0.58
H 0.20 -1.62 -1.00
H 1.53 0.01 1.20
H -2.90 1.91 1.90
H -3.51 1.05 0.60

15
transition state, 54.4 kcal/mol above the reactant
C 1.76 0.16 -1.75
C 0.86 -0.61 -0.78
C 0.51 0.26 0.38
F -0.58 -1.01 1.55
C -0.59 1.08 0.40
C -1.53 0.56 1.08
N -2.73 0.50 1.64
H 2.68 0.49 -1.26
H 2.04 -0.49 -2.58
H 1.25 1.03 -2.15
H 1.36 -1.50 -0.41
H -0.06 -0.92 -1.28
H 1.29 0.42 1.11
H -2.75 0.56 2.64
H -3.34 -0.21 1.27

15
product, 0.0 kcal/mol relative to the reactant
C 1.64 0.39 -1.85
C 1.15 -0.68 -0.87
C 0.82 -0.08 0.47
F -1.90 -1.20 2.36
C -0.36 -0.12 1.02
C -1.56 -0.16 1.54
N -2.56 0.79 1.34
H 2.53 0.89 -1.46
H 1.91 -0.06 -2.81
H 0.88 1.14 -2.02
H 1.92 -1.44 -0.74
H 0.27 -1.18 -1.27
H 1.63 0.43 0.99
H -2.81 1.25 2.20
H -3.39 0.36 0.96

Changing bonds at start, saddle and product (Å; atoms numbered as listed): C3-F4 1.40, 2.05, 3.50; F4-C6 3.41, 1.90, 1.37